Calculated reactions, lowest barriers found (gas phase, no zero-point energy; from a machine-learned potential, ±1.4 kJ/mol)

product, barrier, reaction energy (kJ/mol)

Start: CC/C=C/C=C(C)C
C=C(C)/C=C\CCC	180	24